Isomers by computed energy, kcal/mol (gas phase, no zero-point energy; best shapes found; from a machine-learned potential, ±0.6 kcal/mol)

| isomer | energy |
|---|---|
| CC1(C)CC(Br)CC[SiH2]1 | 0 |
| CC1(C)[SiH2]CCC1CBr | 6 |
| C=C(C)[SiH2]CCCCBr | 20 |
| C=C(C)C(CBr)CC[SiH3] | 28 |

---

| isomer | energy |
|---|---|
| C[C@@H](N=C=S)[C@@H](Cl)ON | 0 |
| C/C(=C\ON)NC(=S)Cl | 14 |
| C[C@]1([C@@H](Cl)ON)SC1=N | 19 |
| C[C@@]1([C@@H](Cl)ON)NC1=S | 32 |
| C[C@@]1([C@@H](Cl)ON)N=C1S | 35 |

---

| isomer | energy |
|---|---|
| N/C(=C\C=C/CCl)CO | 0 |
| N/C(=C/C=C/CCl)CO | 0 |
| C=CC(CCl)C(=N)CO | 4 |
| N[C@@]12CO[C@@H](C1)[C@@H]2CCl | 9 |
| N[C@@]1(CO)C=C[C@@H]1CCl | 14 |
| OC[C@]12N[C@H]1C[C@@H]2CCl | 22 |

---

| isomer | energy |
|---|---|
| C=C(CF)P([NH3+])[O-] | 0 |
| FCC1CNOP1 | 34 |
| C/C(CF)=P/ON | 44 |
| C=C(CF)PON | 49 |

---

| isomer | energy |
|---|---|
| C/C=C1\SC=CC1(N)CF | 0 |
| C#CC(N)(CF)C(=S)CC | 38 |
| C#C[C@@]1(CF)N[C@@]1(S)CC | 48 |
| C#CC([NH3+])([CH-]F)C(=S)CC | 95 |

---

| isomer | energy |
|---|---|
| C=CCBC(=C=O)C#N | 0 |
| N#C[C@@]12BC[C@@H](C1)C2=O | 4 |
| C=C(BCC=C=O)C#N | 13 |
| N#CC1(C#[O+])[BH2-]C=CC1 | 25 |
| BCC1C=C(C#N)C1=O | 27 |
| N#CC1=BCC(C=O)C1 | 29 |

---

| isomer | energy |
|---|---|
| CC(Cl)CN=N | 0 |
| NN1CCC1Cl | 9 |
| NN1CC(Cl)C1 | 15 |
| NN1CC1CCl | 18 |

---

| isomer | energy |
|---|---|
| C=C[C@@H]1S[C@@]1(C)Cl | 0 |
| C=C(Cl)S/C=C\C | 5 |
| C[C@@H]1C[C@]2(Cl)S[C@H]12 | 7 |

---

| isomer | energy |
|---|---|
| C=CCC(C)(C)Cl | 0 |
| C=CC(Cl)C(C)C | 3 |
| C=CC(C)(C)CCl | 3 |
| C=CCC(C)CCl | 4 |

---

| isomer | energy |
|---|---|
| OCN=C=S | 0 |
| C=NC(=O)S | 3 |
| C=NC(O)=S | 6 |
| OC1=NCS1 | 8 |
| CN1SC1=O | 24 |